[1,2] hydrogen shift: 12 computed examples (electronic energies, gas phase; closed-shell steps only; from a machine-learned potential)

(barrier, reaction energy; kJ/mol)
CN(S)C(C)(C)C(N)(N)F | C[NH+]([S-])C(C)(C)C(N)(N)F | 157 ± 3 | 5 ± 3
CC(C)N(O)C(C)Cl | CC(C)[NH+]([O-])C(C)Cl | 220 ± 2 | 78 ± 2
Fc1ccc(CC#CS)cc1 | Fc1ccc(/C=C\[C]S)cc1 | 254 ± 3 | 107 ± 3
CC1(C)CC(=S)S/C1=C\N | CC1(C)CC(=S)SC1[C]N | 254 ± 3 | 140 ± 3
C=NCC#CSC | C=N/C=C\[C]SC | 259 ± 2 | 94 ± 2
OCC#CBr | O/C=C\[C]Br | 259 ± 1 | 66 ± 2
O/C=C1\C=NOC1 | O/C=C1\[C]NOC1 | 283 ± 2 | 119 ± 2
CCCC#CN | CC/C=C\[C]N | 286 ± 2 | 58 ± 2
CC#CN(C)C | C=C[C]N(C)C | 287 ± 2 | 64 ± 2
NC#CC[SiH3] | N[C]/C=C/[SiH3] | 289 ± 1 | 66 ± 1
CO[C@@H]1C/C(=N\N)[C@@H]1Br | CO[C@@H]1C/C(=[NH+]\[NH-])[C@@H]1Br | 291 ± 3 | 98 ± 3
SCC1CC=NN1 | SCC1C[C]NN1 | 319 ± 2 | 165 ± 2